Easiest reactions found, calculated (gas phase, electronic energies; products apart, ions in contact; machine-learned potential)

reactant: C=NCC(C)(C)/C=C/C
product: C=NCC(C)C=C(C)C
barrier: 43 ± 1 kcal/mol
reaction energy: 0 ± 1 kcal/mol

reactant: C=NCC(C)(C)/C=C/C
product: C=C(C)/C=C/C.C=NC
barrier: 57 ± 1 kcal/mol
reaction energy: 20 ± 1 kcal/mol

reactant: C=NCC(C)(C)/C=C/C
product: CCC1C=NCC1(C)C
barrier: 61 ± 2 kcal/mol
reaction energy: -21 ± 1 kcal/mol

reactant: C=NCC(C)(C)/C=C/C
product: C=N[C@H]1[C@H](CC)C1(C)C
barrier: 81 ± 2 kcal/mol
reaction energy: 4 ± 1 kcal/mol

reactant: C=C(C)C(Cl)N(N)O
product: C=C(C)C(Cl)N=N.O
barrier: 40 ± 1 kcal/mol
reaction energy: -17 ± 1 kcal/mol

reactant: C=C(C)C(Cl)N(N)O
product: C=C(C)C(Cl)N=[NH2+].[OH-]
barrier: 40 ± 1 kcal/mol
reaction energy: 26 ± 1 kcal/mol

reactant: C=C(C)C(Cl)N(N)O
product: C=C(C)C(Cl)N=O.N
barrier: 43 ± 1 kcal/mol
reaction energy: 6 ± 1 kcal/mol

reactant: C=C(C)C(Cl)N(N)O
product: C=C(C)/C(Cl)=N/N.O
barrier: 43 ± 1 kcal/mol
reaction energy: -32 ± 1 kcal/mol

reactant: CC(=O)C1=C(BN)C1
product: CC1=C2CC2B(N)O1
barrier: 37 ± 1 kcal/mol
reaction energy: -22 ± 1 kcal/mol

reactant: CC(=O)C1=C(BN)C1
product: C/C(O)=C1C=C/1BN
barrier: 66 ± 1 kcal/mol
reaction energy: 20 ± 1 kcal/mol

reactant: CC(=O)C1=C(BN)C1
product: C=C(O)C1=C(BN)C1
barrier: 70 ± 1 kcal/mol
reaction energy: 9 ± 1 kcal/mol

reactant: CC(=O)C1=C(BN)C1
product: CC(=O)C(C)=C=BN
barrier: 72 ± 2 kcal/mol
reaction energy: 0 ± 1 kcal/mol

reactant: CC(=O)C1=C(BN)C1
product: CC1OB(N)C2=C1C2
barrier: 77 ± 1 kcal/mol
reaction energy: -12 ± 1 kcal/mol